Calculated reaction path (gas phase, electronic energies; machine-learned potential, ±3 kJ/mol)

C#C/C=C(/N)C(=C)C → CC1=C(N)C=C=CC1 (ring closure (ring of 6))

Reactant (Å):
C -2.70 -0.41 -1.77
C -1.77 0.27 -1.40
C -0.71 1.13 -1.02
C 0.31 0.81 -0.20
N 1.20 1.78 0.24
C 0.51 -0.53 0.40
C 0.46 -1.63 -0.36
C 0.78 -0.58 1.87
H -3.51 -1.02 -2.09
H -0.76 2.15 -1.41
H 1.17 2.64 -0.28
H 2.15 1.46 0.37
H 0.60 -2.60 0.08
H 0.26 -1.57 -1.42
H 1.71 -0.07 2.13
H 0.86 -1.61 2.21
H -0.01 -0.08 2.43

Transition state (Å), 149 kJ/mol above it:
C -1.85 -0.86 -1.43
C -1.74 0.40 -1.47
C -0.88 1.34 -0.94
C 0.27 0.92 -0.25
N 1.09 1.88 0.34
C 0.35 -0.42 0.23
C -0.24 -1.49 -0.44
C 0.90 -0.61 1.62
H -2.14 -1.67 -2.07
H -1.15 2.39 -0.83
H 1.07 2.78 -0.11
H 2.03 1.58 0.54
H -0.35 -2.41 0.12
H 0.03 -1.65 -1.48
H 2.00 -0.66 1.61
H 0.55 -1.56 2.03
H 0.62 0.20 2.29

Product (Å), at 46 kJ/mol:
C -1.34 -0.88 -1.58
C -1.64 0.41 -1.54
C -1.19 1.36 -0.71
C 0.07 1.01 -0.04
N 0.85 2.05 0.49
C 0.25 -0.30 0.25
C -0.66 -1.38 -0.33
C 1.30 -0.77 1.21
H -1.34 -1.47 -2.49
H -1.78 2.18 -0.33
H 0.87 2.86 -0.11
H 1.79 1.78 0.73
H -1.32 -1.76 0.45
H -0.04 -2.23 -0.63
H 2.22 -1.08 0.69
H 0.95 -1.64 1.76
H 1.57 -0.01 1.94

Changing bonds at start, saddle and product (Å; atoms numbered as listed): C1–C7 3.67, 1.99, 1.51


C=C(O)[C@@]12CO[C@@H]1C2 → C=C(O)C(=C)CC=O

Reactant (Å):
C 0.45 -1.79 -1.24
C 0.82 -0.79 -0.44
O 2.13 -0.52 -0.12
C -0.09 0.15 0.22
C 0.12 0.75 1.60
O -0.38 2.05 1.17
C -0.51 1.56 -0.16
C -1.50 0.44 -0.22
H -0.60 -1.97 -1.42
H 1.17 -2.43 -1.72
H 2.69 -1.18 -0.54
H 1.17 0.83 1.87
H -0.47 0.33 2.42
H -0.23 2.20 -0.98
H -1.74 0.10 -1.22
H -2.30 0.41 0.50

Transition state (Å), 128 kJ/mol above it:
C 0.51 -1.82 -1.29
C 0.81 -1.00 -0.25
O 2.10 -0.93 0.24
C -0.10 -0.14 0.42
C 0.27 0.76 1.48
O -0.09 2.17 0.84
C -0.89 1.87 -0.12
C -1.30 0.45 -0.27
H -0.51 -1.97 -1.60
H 1.28 -2.36 -1.82
H 2.59 -1.67 -0.12
H 1.32 0.82 1.74
H -0.37 0.81 2.36
H -1.24 2.70 -0.73
H -1.36 0.16 -1.32
H -2.29 0.27 0.18

Product (Å), at -138 kJ/mol:
C 0.90 -0.73 -1.60
C 1.02 -0.70 -0.27
O 2.14 -1.13 0.37
C -0.01 -0.21 0.65
C 0.18 -0.24 1.98
O -0.21 2.40 -0.49
C -1.18 1.70 -0.54
C -1.29 0.32 0.07
H 0.01 -0.36 -2.10
H 1.70 -1.10 -2.23
H 2.79 -1.40 -0.29
H 1.10 -0.61 2.40
H -0.59 0.11 2.65
H -2.10 2.05 -1.03
H -1.70 -0.35 -0.69
H -2.05 0.39 0.85

Changing bonds at start, saddle and product (Å; atoms numbered as listed): C4–C7 1.52, 2.23, 2.54; C5–O6 1.45, 1.59, 3.64


CPCCC(O)C(=O)F → CPCCC=O.F.[C-]#[O+]

Reactant (Å):
C 2.09 -0.39 -1.80
P 2.27 -1.08 -0.10
C 0.85 -0.28 0.77
C -0.52 -0.43 0.14
C -1.66 0.18 0.97
O -2.92 -0.09 0.42
C -1.43 1.66 1.13
O -0.95 2.25 2.03
F -1.83 2.32 0.01
H 1.11 -0.55 -2.25
H 2.30 0.68 -1.77
H 2.84 -0.85 -2.44
H 1.64 -2.32 -0.34
H 1.11 0.78 0.89
H 0.84 -0.69 1.78
H -0.55 0.03 -0.85
H -0.77 -1.49 0.01
H -1.65 -0.25 1.97
H -2.98 0.33 -0.44

Transition state (Å), 188 kJ/mol above it:
C 2.12 -0.42 -1.76
P 2.30 -1.10 -0.06
C 0.85 -0.32 0.79
C -0.50 -0.49 0.12
C -1.68 -0.01 0.97
O -2.86 0.02 0.42
C -1.30 1.59 1.34
O -1.10 2.56 1.87
F -2.33 2.06 -0.48
H 1.14 -0.59 -2.20
H 2.32 0.65 -1.74
H 2.87 -0.89 -2.40
H 1.70 -2.35 -0.29
H 1.11 0.73 0.91
H 0.84 -0.75 1.80
H -0.56 0.04 -0.83
H -0.71 -1.54 -0.07
H -1.64 -0.42 1.99
H -2.75 1.07 -0.24

Product (Å), at 35 kJ/mol:
C 1.90 -0.38 -1.73
P 2.17 -1.18 -0.09
C 0.64 -0.67 0.82
C -0.69 -0.92 0.11
C -1.81 -0.52 1.01
O -2.49 0.47 0.87
C -0.43 2.96 1.71
O -0.99 3.94 1.76
F -1.67 2.02 -1.07
H 0.96 -0.65 -2.20
H 1.94 0.70 -1.59
H 2.72 -0.67 -2.39
H 1.72 -2.48 -0.44
H 0.75 0.39 1.04
H 0.67 -1.19 1.78
H -0.76 -0.35 -0.82
H -0.79 -1.99 -0.12
H -1.98 -1.16 1.89
H -2.06 1.50 -0.39

Changing bonds at start, saddle and product (Å; atoms numbered as listed): C5–C7 1.51, 1.69, 3.81; O6–H19 0.96, 1.24, 1.68; C7–F9 1.36, 2.15, 3.18; F9–H19 2.35, 1.10, 0.94